[R]NC(C)=O with phosphine (addition): computed barriers against R (gas phase, no zero-point energy; relative to separate molecules; closed-shell steps only; lowest routes found)

R = methylsulfonyl: CC(=O)NS(C)(=O)=O.P → CC(O)(P)NS(C)(=O)=O

R,barrier / eV,reaction energy / eV
tert-butyl,2.05 ± 0.03,0.47 ± 0.03
trimethylsilyl,2.05 ± 0.03,0.41 ± 0.03
dimethylamino,2.15 ± 0.02,0.14 ± 0.02
acetamido,2.15 ± 0.03,0.00 ± 0.03
2-furyl,2.17 ± 0.03,0.18 ± 0.03
H,2.19 ± 0.02,0.19 ± 0.02
difluoromethyl,2.26 ± 0.02,0.21 ± 0.03
methylsulfonyl,2.33 ± 0.03,-0.10 ± 0.03